Reactions found by calculation (gas phase, no zero-point energy; reactants and products apart; closed-shell steps only; machine-learned potential)

reactant: C=N/[C:3](N)=[CH:4]/C.NC([NH2:1])=[C:2](N)N
product: C=N[C:3](N)([C:2](N)(N)C(N)=[NH:1])[CH2:4]C
bonds: broken N1–H5; formed C2–C3, H5–C4
barrier: 25.3 ± 0.8 kcal/mol
reaction energy: -31.6 ± 0.8 kcal/mol

reactant: NC#CC[C@H]1[CH2:1][C@@H:2]1[NH2:3]
product: NC#CCC([CH3:1])[CH:2]=[NH:3]
bonds: broken C1–C2, N3–H4; formed C1–H4
barrier: 62.3 ± 0.6 kcal/mol
reaction energy: -12.7 ± 0.6 kcal/mol

reactant: N[C@@H]1[C@@H:3]([CH2:2]C#[C:1]N)[CH2:4]1
product: NC1[CH:3]=[CH:4]1.N[CH:1]=C=[CH2:2]
bonds: broken C2–C3, C4–H5; formed C1–H5
barrier: 70.7 ± 0.6 kcal/mol
reaction energy: +48.3 ± 0.6 kcal/mol

reactant: NC#[C:1]C[C@@H:2]1[C@@H](N)[CH2:3]1
product: N[C][C@@:1]12C[C@@H:2]1[C@@H](N)[CH2:3]2
bonds: broken C2–C3; formed C1–C2, C1–C3
barrier: 74.0 ± 0.6 kcal/mol
reaction energy: +15.4 ± 0.6 kcal/mol

reactant: N[C@H]1C[C@@H]1C[C:2]#C[NH2:1]
product: N[C@H]1C[C@@H]1C[CH:2]=C=[NH:1]
bonds: broken N1–H3; formed C2–H3
barrier: 74.8 ± 0.6 kcal/mol
reaction energy: -11.0 ± 0.6 kcal/mol

reactant: NC#CC[C@H:1]1C[C@@H]1[NH2:2]
product: NC#CC[C-:1]1CC1[NH3+:2]
bonds: broken C1–H3; formed N2–H3
barrier: 75.4 ± 0.6 kcal/mol
reaction energy: +71.7 ± 0.6 kcal/mol

reactant: N[C@@H]1[C@@H](C[C:2]#[C:1]N)[CH2:3]1
product: N[C@@H]1[C@H]2C[CH:2]=[C:1](N)[C@@H:3]12
bonds: broken C3–H4; formed C1–C3, C2–H4
barrier: 79.6 ± 0.6 kcal/mol
reaction energy: -36.2 ± 0.6 kcal/mol

reactant: C#C/C([SH:1])=[N:2]\C
product: C#CC(=[S:1])[NH:2]C
bonds: broken S1–H3; formed N2–H3
barrier: 26.3 ± 0.4 kcal/mol
reaction energy: -11.8 ± 0.4 kcal/mol

reactant: S/C(C#[CH:1])=N/[CH3:2]
product: SC(=C=[CH2:1])N=[CH2:2]
bonds: broken C2–H3; formed C1–H3
barrier: 42.1 ± 0.4 kcal/mol
reaction energy: +3.5 ± 0.4 kcal/mol

reactant: C/N=[C:2](\C#[CH:1])[SH:3]
product: CN=[C:2]=C=[CH:1][SH:3]
bonds: broken C2–S3; formed C1–S3
barrier: 63.6 ± 0.4 kcal/mol
reaction energy: +6.0 ± 0.4 kcal/mol

reactant: CO/[C:3](N)=C/[NH2:4].S/[C:1](Cl)=[C:2]1\CO1
product: CO[C@@:3](N)(C=[NH:4])[C@:1](S)(Cl)[C@@H:2]1CO1
bonds: broken N4–H5; formed C1–C3, C2–H5
barrier: 26.2 ± 0.8 kcal/mol
reaction energy: -36.6 ± 0.8 kcal/mol

reactant: O=[C:2]([c:1]1ncccn1)[OH:3]
product: O=[C:2]=[O:3].c1cn[cH:1]nc1
bonds: broken C1–C2, O3–H4; formed C1–H4
barrier: 74.3 ± 0.6 kcal/mol
reaction energy: -9.5 ± 0.6 kcal/mol

reactant: O=[C:2](c1nc[cH:1]cn1)[OH:3]
product: O=[C:2]=C1N=C[CH:1]([OH:3])C=N1
bonds: broken C2–O3; formed C1–O3
barrier: 110.8 ± 0.7 kcal/mol
reaction energy: +51.1 ± 0.6 kcal/mol

reactant: O=C(O)c1nc[cH:1]c[n:2]1
product: O=C(O)C1=NC=[C:1]=C[NH:2]1
bonds: broken C1–H3; formed N2–H3
barrier: 123.0 ± 0.6 kcal/mol
reaction energy: +53.8 ± 0.7 kcal/mol

reactant: C=C(S)[C:1]1=[CH:2]C1.CC[C@@H]1C[C@H:3]1Cl
product: C=C(S)[C:1]1([C@@:3]2(Cl)C[C@H]2CC)C[CH2:2]1
bonds: broken C3–H4; formed C1–C3, C2–H4
barrier: 47.0 ± 2.2 kcal/mol
reaction energy: -47.1 ± 0.8 kcal/mol

reactant: C=C(S)[C:1]1=[CH:2]C1.Cl[C@@H]1C[C@H]1C[CH3:3]
product: C=C(S)[C:1]1([CH2:3]C[C@@H]2C[C@H]2Cl)C[CH2:2]1
bonds: broken C3–H4; formed C1–C3, C2–H4
barrier: 48.2 ± 2.2 kcal/mol
reaction energy: -45.1 ± 0.8 kcal/mol

reactant: CC[C@H]1[C@H](Cl)[CH2:3]1.SC(C1=[CH:2]C1)=[CH2:1]
product: CC[C@H]1[C@H](Cl)[C@@H:3]1[C@@H:2]1C/C1=C(\S)[CH3:1]
bonds: broken C3–H4; formed C1–H4, C2–C3
barrier: 59.8 ± 0.8 kcal/mol
reaction energy: -39.0 ± 0.8 kcal/mol

reactant: CN=[C:1]=C=[N:2]C.OC(=C=S)[SH:3]
product: C/N=[C:1](/[C][NH:2]C)[S:3]C(O)=C=S
bonds: broken S3–H4; formed C1–S3, N2–H4
barrier: 2.0 ± 0.8 kcal/mol
reaction energy: -19.6 ± 0.8 kcal/mol

reactant: CN=C=[C:2]=[N:1]C.S=[C:4]=C(S)[OH:3]
product: CN=C=[C:2]([NH:1]C)[C:4](=S)C(S)=[O:3]
bonds: broken O3–H5; formed N1–H5, C2–C4
barrier: 9.7 ± 0.8 kcal/mol
reaction energy: -70.7 ± 0.8 kcal/mol

reactant: CN=[C:1]=[C:2]=NC.S=C=C(S)[OH:3]
product: C/N=[C:1](/[CH:2]=N\C)[O:3]C(S)=C=S
bonds: broken O3–H4; formed C1–O3, C2–H4
barrier: 10.4 ± 0.8 kcal/mol
reaction energy: -44.1 ± 0.8 kcal/mol

reactant: CS[CH2:2][OH+:3][BH2-:1]CC(C)CCl
product: CC(CCl)C[BH:1][OH:3].CS[CH3:2]
bonds: broken B1–H4, C2–O3; formed H4–C2
barrier: 49.1 ± 0.8 kcal/mol
reaction energy: -37.5 ± 0.7 kcal/mol